[1,3] shift of a group, calculated (electronic energies, gas phase; closed-shell steps only; machine-learned potential)

barrier, reaction energy in kcal/mol
CP1CC(=S)OCN1>>CP1CC(=O)SCN1  30.5 ± 0.6  -11.3 ± 0.6
O=N[C@@H]1O[C@@]1(F)P>>FC1(P)OC=NO1  33.9 ± 2.1  -47.3 ± 0.5
C[C@@]1(F)CC[C@@H]1/C=C\NO>>C[C@@]1(F)CC[C@@H]1[C@@H](O)C=N  45.9 ± 0.7  -38.9 ± 0.7
O=C1OC=NC1Cl>>O=C1C=NC(Cl)O1  49.3 ± 0.5  0.3 ± 0.5
CSCC1=C(O)OCC1>>CSCC1(C(=O)O)CC1  52.8 ± 2.1  -12.7 ± 0.6
CN(C)CSSCS>>C[N+](C)(C[S-])SCS  56.0 ± 2.1  40.1 ± 0.6
C=C1C(=O)SC(=O)C1=O>>C=C1C(=O)C(=O)OC1=S  63.9 ± 0.8  9.2 ± 0.6
C=C(C)OC(=C)C(N)N>>C=C(CC(C)=O)C(N)N  72.1 ± 0.6  -18.6 ± 0.6
CO/C(C)=C\CS>>CC(=O)C(C)CS  76.1 ± 0.5  -24.9 ± 0.5
C=C(OC)C(=C)OC>>C=C(OC)C(=O)CC  76.7 ± 0.3  -20.8 ± 0.3